Loss of methanol: 6 computed examples (electronic energies, gas phase; products apart; closed-shell steps only; from a machine-learned potential, ±0.6 kcal/mol)

(barrier, reaction energy; kcal/mol)
- CO[C@@](C)(F)[C@H](C)N → C/C(N)=C(/C)F.CO: 79.2, +24.4
- C=CC(C)(CF)OC → C=C/C(C)=C\F.CO: 73.5, +11.3
- CO[C@@H](C)N(C)[C@@H](C)O → C/C=N/C(C)OC.CO: 97.8, +17.5
- C=CC(C)(CF)OC → C=C/C(C)=C/F.CO: 72.2, +11.0
- C/C=C(\C)C(=O)C(C)(O)OC → C/C=C(\C)C(=O)C(C)=O.CO: 51.1, +14.8
- C=CC(O)(OC)N(C)N → C=CC(=O)N(C)N.CO: 40.7, -2.9